Loss of acetaldehyde, calculated barrier (gas phase, electronic energies; closed-shell steps only; ±0.6 kcal/mol)

barrier in kcal/mol
CC(O)N(C)C(=O)ON | C/N=C(/O)ON.CC=O | 33
CCOC(C#COC)CC | CC=O.CCC=C=COC | 45
CCOC1C=C1C(C)C | CC(C)C1C=C1.CC=O | 46
C=CO[C@@H](C)[C@H](C)C=S | C=CC(C)C=S.CC=O | 49
C/C(=C\Cl)CC(C)(C)C(C)O | C/C(=C\Cl)CC(C)C.CC=O | 89
C/N=C(/[C@H](C)O)[C@@H](C)OC | C/N=C\C(C)OC.CC=O | 97